Computed reactions, easiest found (electronic energies, gas phase; relative to the pair in contact; products in contact; ±0.8 kcal/mol)

From O=C=CCC(F)F.[NH4+]
* N.[O+]#CCCC(F)F, ΔE 4 kcal/mol   barrier 6 kcal/mol
* [NH3+]/C(O)=C/CC(F)F, ΔE -11 kcal/mol   barrier 38 kcal/mol

From CC(=C=O)c1ccc(F)cc1.[NH4+]
* C/C(C#[O+])=C1\C=CC(F)=CC1.N, ΔE 20 kcal/mol   barrier 21 kcal/mol
* CC([NH3+])(C=O)c1ccc(F)cc1, ΔE -12 kcal/mol   barrier 34 kcal/mol
* C/C(=C(/[NH3+])O)c1ccc(F)cc1, ΔE -6 kcal/mol   barrier 40 kcal/mol

From COc1ccc(CC=C=O)cc1.[NH4+]
* COc1ccc(CCC#[O+])cc1.N, ΔE -4 kcal/mol   barrier 3 kcal/mol